[R]C1=CC(=O)C=CC1=O with nitrone ([3+2] cycloaddition): computed barriers against R (gas phase, no zero-point energy; relative to separate molecules; lowest routes found; ±1 kcal/mol)

R = dihydroxyboryl: C=[N+](C)[O-].O=C1C=CC(=O)C(B(O)O)=C1 → CN1COC2(C=CC(=O)C(B(O)O)=C2)O1

R,barrier / kcal/mol,reaction energy / kcal/mol
trifluoromethyl,6,-14
dihydroxyboryl,6,-14
mercapto,9,-12
aminomethyl,9,-12
methoxy,14,-10